Calculated barriers (electronic energies, gas phase; relative to separate molecules; from a machine-learned potential, ±0.03 eV)

product, barrier (eV)

Start: C#CCCN.O=[O+][O-]
NCCC1=COOO1	0.31  ([3+2] cycloaddition)